[1,2] hydrogen shift, calculated barrier and reaction energy (gas phase, no zero-point energy; closed-shell steps only)

barrier, reaction energy in kcal/mol
CC(C)=C1N=C=CP1 → CC(C)=C1[N+]#CC[P-]1: 23 ± 2, -11 ± 2
CC1=CN(C)C(=S)C1 → CC1C=C([S-])[N+](C)=C1: 46 ± 1, 27 ± 1
C=C1N=NCC(=O)C1C → C=C1N=[NH+]C=C([O-])C1C: 56 ± 1, 0 ± 1
N[C@H]1C(=C=O)[C@@H]2O[Si@@H]2C=C1F → N[C@H]1C(=C=O)[C@@H]2[OH+][Si]2=C[C-]1F: 57 ± 1, 25 ± 1
C/C(CC(O)CN)=N\O → C/C(CC(O)CN)=[NH+]\[O-]: 60 ± 1, 10 ± 1
C=NC(CC)C(C)=O → [CH]NC(CC)C(C)=O: 85 ± 1, 34 ± 1